Calculated relative energies of isomers, kJ/mol (electronic energies, gas phase; best shapes found)

| isomer | energy |
|---|---|
| NC1=NNC(F)C1 | 0 |
| N=C1CC(F)NN1 | 36 ± 2 |
| CC(F)NN=C=N | 107 ± 2 |
| NC1=CC(F)[NH2+][N-]1 | 153 ± 2 |

| isomer | energy |
|---|---|
| C[C@@]1(N)C[C@@H](C2=NC2)O1 | 0 |
| CC(N)(O)C/C=C1C=N/1 | 21 ± 3 |
| CC(C)(N)O/C=C1C=N\1 | 70 ± 3 |
| C[C@@]1(N)C[C@@H](C2=CN2)O1 | 135 ± 3 |

| isomer | energy |
|---|---|
| O=C1[C@H](O)NS[C@@H]1O | 0 |
| NSC(O)C(=O)C=O | 15 ± 2 |
| O=CC(=O)C(O)NS | 44 ± 2 |
| O[C@@H]1NS[C@@H]2O[C@]12O | 83 ± 2 |
| O[C@@H]1N2S[C@H](O)[C@@]12O | 129 ± 2 |

| isomer | energy |
|---|---|
| CS/C(Cl)=C1/C=C(F)SC1 | 0 |
| C[C@@]1(Cl)S[C@]12C=C(F)SC2 | 0 |
| C=[S+][C-](Cl)C1=CC(F)SC1 | 123 ± 3 |

| isomer | energy |
|---|---|
| C=C(C)C(=O)[BH2-][NH+](S)NSC | 0 |
| CSN[NH+](S)[BH2-]C1=C(C)CO1 | 104 ± 3 |
| CSNN(S)[BH2-]C1=[O+]CC1C | 134 ± 3 |
| C=[S+]N[NH+](S)[BH2-]/C=C(\C)C[O-] | 374 ± 9 |

| isomer | energy |
|---|---|
| BC1CC=CC(=O)O1 | 0 |
| BC(O)CC=C=C=O | 198 ± 2 |
| BC1CC=C=C(O)O1 | 238 ± 2 |

| isomer | energy |
|---|---|
| NCCNC=O | 0 |
| NCC(N)C=O | 58 ± 2 |
| N/C=C\C(N)O | 59 ± 2 |
| NC[C@@H]1N[C@H]1O | 137 ± 2 |
| NC[CH-]/[NH+]=C\O | 216 ± 2 |
| NC[CH-]/[NH+]=C/O | 253 ± 2 |

| isomer | energy |
|---|---|
| CC(C)C=C=C[SiH3] | 0 |
| CC(C)C#CC[SiH3] | 3 ± 2 |
| CC(C)C1=CC1[SiH3] | 95 ± 2 |

| isomer | energy |
|---|---|
| O=C(O)OCc1ccncc1 | 0 |
| O=C1OCC2(C=CN=CC2)O1 | 103 ± 3 |
| C=C1C=CN=CC1OC(=O)O | 128 ± 3 |
| O=C1OC[C@@H]2C=CN=C[C@H]2O1 | 143 ± 3 |

| isomer | energy |
|---|---|
| C=C=Nc1cocn1 | 0 |
| C#CNc1cocn1 | 58 ± 2 |
| C#C/N=C1/COC=N1 | 71 ± 2 |
| C#C[N-]c1coc[nH+]1 | 172 ± 2 |
| C#CN1C/C1=N\C=O | 233 ± 2 |
| [C]1N=C2CO[C@@H]3[C@H]1N23 | 390 ± 9 |